Computed activation energies (electronic energies, gas phase; closed-shell steps only; machine-learned potential)

OCCB(O)O
1. C=C.OB(O)O; barrier 1.56 ± 0.02 eV  (loss of ethylene)
2. O.OB1CCO1; barrier 1.88 ± 0.02 eV  (loss of water)
3. C=CO.OBO; barrier 2.66 ± 0.02 eV
4. C=CB(O)O.O; barrier 2.79 ± 0.02 eV  (loss of water)
5. CCO.O=BO; barrier 2.98 ± 0.02 eV  (loss of ethanol)
6. C=O.CB(O)O; barrier 3.95 ± 0.02 eV  (loss of formaldehyde)
7. O=CCB(O)O.[H][H]; barrier 4.04 ± 0.02 eV  (loss of hydrogen)

* * *

CC#CCC(O)S(C)(=O)=O
1. C=S(=O)(O)C(O)CC#CC; barrier 2.77 ± 0.03 eV  ([1,3] hydrogen shift)
2. C=C=C(C)OS(C)(=O)=CO; barrier 3.80 ± 0.03 eV  ([3,3] sigmatropic shift)
3. C=S1(=O)OC(C)=CCC1O; barrier 4.43 ± 0.03 eV

* * *

OCCC(F)(F)F
1. C=CC(F)(F)F.O; barrier 2.93 ± 0.02 eV  (loss of water)
2. C=C(F)F.C=O.F; barrier 3.04 ± 0.02 eV
3. F.OCC=C(F)F; barrier 3.25 ± 0.02 eV  (loss of hydrogen fluoride)
4. F.FC1(F)CCO1; barrier 3.61 ± 0.02 eV  (loss of hydrogen fluoride)
5. C=O.CC(F)(F)F; barrier 4.21 ± 0.02 eV  (loss of formaldehyde)
6. O=CCC(F)(F)F.[H][H]; barrier 4.21 ± 0.02 eV  (loss of hydrogen)
7. OCC(F)(F)CF; barrier 4.83 ± 0.02 eV

* * *

OCCF
1. C=CO.F; barrier 2.89 ± 0.01 eV  (loss of hydrogen fluoride)
2. CC=O.F; barrier 3.05 ± 0.01 eV  (loss of hydrogen fluoride)
3. C1CO1.F; barrier 3.06 ± 0.01 eV  (loss of hydrogen fluoride)
4. C=CF.O; barrier 3.35 ± 0.01 eV  (loss of water)
5. CC(O)F; barrier 3.57 ± 0.01 eV
6. C=O.CF; barrier 3.98 ± 0.01 eV  (loss of fluoromethane)
7. O=CCF.[H][H]; barrier 4.12 ± 0.01 eV  (loss of hydrogen)

* * *

C=CCC(O)c1ccc(C#N)cc1
1. N#Cc1ccc(C2CCCO2)cc1; barrier 3.34 ± 0.04 eV

* * *

CC(=O)NCC(O)Oc1ccccc1
1. C.O=C=NCC(O)Oc1ccccc1; barrier 3.83 ± 0.04 eV  (loss of methane)
2. CNC(C)=O.O=COc1ccccc1; barrier 3.86 ± 0.04 eV